Calculated reaction energies (gas phase, no zero-point energy; products apart; closed-shell steps only; from a machine-learned potential)

reaction, reaction energy (kcal/mol)
CC#CC1CCO1 >> C=CC#CC.C=O  7.1 ± 0.3
CC#CC1CCO1 >> C=C=C=CCCO  -1.7 ± 0.3
CC#CC1CCO1 >> C=C.CC#CC=O  6.4 ± 0.3
CC#CC1CCO1 >> C=C=C=COCC  2.9 ± 0.3
CSC1CCO1 >> C=CSC.C=O  10.4 ± 0.4
CSC1CCO1 >> COCCC=S  0.1 ± 0.4
CSC1CCO1 >> CSC1[CH-]C[OH+]1  86.2 ± 0.4
FCC1CCO1 >> C=CCF.C=O  12.5 ± 0.4
FCC1CCO1 >> C=C.O=CCF  9.7 ± 0.4
FCC1CCO1 >> OCC/C=C/F  -8.8 ± 0.4
FCC1CCO1 >> FC1CCOC1  -19.0 ± 0.4
FCC1CCO1 >> C=C1CCO1.F  7.8 ± 0.4
FCC1CCO1 >> FC1CCCO1  -28.6 ± 0.4
FCC1CCO1 >> C=COCCF  -2.6 ± 0.4
FCC1CCO1 >> OC/C=C/CF  -7.4 ± 0.4
FCC1CCO1 >> C=CC(O)CF  -8.6 ± 0.4
COc1ccc(C2CCO2)cc1 >> C=Cc1ccc(OC)cc1.C=O  9.2 ± 0.5
COc1ccc(C2CCO2)cc1 >> C=C.COc1ccc(C=O)cc1  2.0 ± 0.5
FC(F)C1CCO1 >> C=CC(F)F.C=O  12.2 ± 0.5
FC(F)C1CCO1 >> C=C.O=CC(F)F  13.4 ± 0.5
FC(F)C1CCO1 >> F[C@@H]1CCO[C@@H]1F  -18.3 ± 0.5
FC(F)C1CCO1 >> F.F/C=C1\CCO1  22.3 ± 0.5
FC(F)C1CCO1 >> OCCC=C(F)F  -3.5 ± 0.5
FC(F)C1CCO1 >> C=CC(O)C(F)F  -9.8 ± 0.5
[SiH3]C1CCO1 >> C1CO[SiH2]C1  -60.7 ± 0.3
[SiH3]C1CCO1 >> OCCC=[SiH2]  4.7 ± 0.3
[SiH3]C1CCO1 >> C=C.O=C[SiH3]  10.7 ± 0.3
[SiH3]C1CCO1 >> OC/C=C/[SiH3]  -15.0 ± 0.3
[SiH3]C1CCO1 >> C=CC(O)[SiH3]  -11.1 ± 0.3
OC1CCO1 >> O=CCCO  -13.6 ± 0.2
OC1CCO1 >> C=C.O=CO  -7.1 ± 0.2
OC1CCO1 >> C=CO.C=O  15.6 ± 0.2
OC1CCO1 >> C1=COC1.O  26.3 ± 0.2
OC1CCO1 >> O=C1CCO1.[H][H]  7.1 ± 0.2
FC1CCO1 >> C=C.O=CF  0.0 ± 0.3
FC1CCO1 >> C1=COC1.F  26.5 ± 0.3
FC1CCO1 >> C=CF.C=O  19.3 ± 0.3
FC1CCO1 >> C1=[O+][CH-]C1.F  71.5 ± 0.5
FC1CCO1 >> OC/C=C/F  0.3 ± 0.3